Calculated reaction energies (electronic energies, gas phase; products apart; machine-learned potential, ±0.7 kcal/mol)

C[C@@]1(Br)C[C@H]2C[C@]1(C)C2=N
- Br.CC1=C[C@H]2C[C@]1(C)C2=N: ΔE +31 kcal/mol  (loss of hydrogen bromide)
- C=C(C)C(C)(Br)CC=C=N: ΔE +15 kcal/mol
- C[C@@H]1C[C@@H](C#N)C[C@@]1(C)Br: ΔE -27 kcal/mol
- C[C@]1(C#N)CCC[C@@]1(C)Br: ΔE -26 kcal/mol
- C=C1C(=N)[C@H](C)C[C@@]1(C)Br: ΔE -14 kcal/mol